Calculated reactions (gas phase, electronic energies; relative to separate molecules; from a machine-learned potential)

Start: C=C(C)CS.C=[N+](C)[O-]
  CN1CCC(C)(CS)O1   activation energy 50 ± 3 kJ/mol  ([3+2] cycloaddition)
  C=C(C)C(S)CN(C)O   activation energy 165 ± 3 kJ/mol  (addition)
  C=C(C)CSO.C=NC   activation energy 200 ± 3 kJ/mol
Start: C=[N+](C)[O-].NC(=O)CS
  CN(O)CSCC(N)=O   activation energy 47 ± 3 kJ/mol  (addition)
  CN1COC(N)(CS)O1   activation energy 69 ± 3 kJ/mol  ([3+2] cycloaddition)
  CN(O)CNC(=O)CS   activation energy 92 ± 3 kJ/mol  (addition)
  C=NC.NC(=O)C[SH]=O   activation energy 183 ± 3 kJ/mol  (substitution at oxygen)
  CN(CS)OCC(N)=O   activation energy 215 ± 9 kJ/mol
  C=C(N)[O-].C[N+](=O)CS   activation energy 236 ± 9 kJ/mol  (substitution at sulfur)
Start: O=[O+][O-].SCS
  O=[S+]CS.[O-]O   activation energy 44 ± 2 kJ/mol